Loss of hydrogen cyanide, calculated barrier and reaction energy (electronic energies, gas phase; products apart; closed-shell steps only)

(barrier, reaction energy; kcal/mol)
CN/C(C)=C(/C)SC=N → C#N.C/[NH+]=C(\C)C(C)[S-]: 35 ± 1, 23 ± 1
CP(C)CC(N)(O)C#N → C#N.CP(C)CC(N)=O: 38 ± 1, -1 ± 1
CC1(C=N)CCCN=N1 → C#N.CC1=NNCCC1: 41 ± 1, -1 ± 1
C=C=C(C)N=C → C#N.CC#CC: 43 ± 1, -1 ± 1
CC(O)(O)C#N → C#N.CC(=O)O: 49 ± 1, -3 ± 1
CC(O)(C#N)CN → C#N.CC(=O)CN: 53 ± 1, 17 ± 1
C/N=C1/SCOC(C=N)C1=O → C#N.C/N=C1/SC[OH+]C=C1[O-]: 60 ± 1, 70 ± 1
N#Cc1ccc(CC(O)(F)C#N)cc1 → C#N.N#Cc1ccc(CC(=O)F)cc1: 67 ± 1, 4 ± 1
C=CCCC(O)(C#N)C(F)F → C#N.C=CCCC(=O)C(F)F: 75 ± 1, 16 ± 1
COCC(O)(C#N)Cc1ccc(F)cc1 → C#N.COC/C(O)=C/c1ccc(F)cc1: 86 ± 2, 22 ± 1
C=NC1=CCNC=C1 → C#N.C1=CCNCC=1: 95 ± 1, 50 ± 1
C#CCCC(=O)/C=C/CC#N → C#CCCC(=O)C=C=C.C#N: 105 ± 2, 40 ± 1